Substitution at carbon: 7 computed examples (gas phase, electronic energies; relative to the pair in contact; products in contact; closed-shell steps only)

(reaction energy, barrier; kcal/mol)
COCO.[Br-] | COCBr.[OH-] | 49.3 ± 0.4 | 53.9 ± 0.4
CS(=O)(=O)CO.[CH2-]C#N | CCC#N.O=S([O-])CO | -36.4 ± 0.6 | 51.7 ± 0.8
OCOC(F)(F)F.[Cl-] | FC(F)(F)Cl.[O-]CO | 70.9 ± 0.6 | 86.0 ± 0.6
OCC(F)F.[Cl-] | FC(F)CCl.[OH-] | 55.8 ± 0.4 | 91.9 ± 0.5
C=CCCO.[Cl-] | C=CCCCl.[OH-] | 43.4 ± 0.4 | 83.4 ± 0.4
C=[O+]C.OCC(F)(F)F | C=[OH+].COCC(F)(F)F | 13.9 ± 0.6 | 75.2 ± 0.6
CC(=O)OCO.[Br-] | CC(=O)OCBr.[OH-] | 58.6 ± 0.6 | 61.8 ± 0.5